Calculated barriers (gas phase, no zero-point energy; relative to separate molecules; closed-shell steps only)

**O=C(SF)C1CC=NN1**

| product | barrier (kJ/mol) | kind |
|---|---|---|
| O=C(F)SC1CC=NN1 | 150 ± 3 |  |
| FC1CC=NN1.O=C=S | 196 ± 3 |  |
| O[C@]1(SF)[C@H]2C[C@@H]1N=N2 | 258 ± 3 |  |


**C=C(C)/C(C)=C(\C)CCC=O**

| product | barrier (kJ/mol) | kind |
|---|---|---|
| CC1=C(C)C(C)(CCC=O)C1 | 178 ± 2 | ring closure (ring of 4) |
| C=C(C)C(=C)C1(C)CCCO1 | 212 ± 2 |  |
| C=C(C)C1(C)OCCCC1=C | 241 ± 2 |  |
| CC(C)=C(C)[C@]1(C)C[C@H]1C=O | 272 ± 2 |  |
| C=C(C)C(C)C(=C)C.C=C=O | 306 ± 2 | loss of ketene |


**CN/C=N\N.COC(Cl)C=O**

| product | barrier (kJ/mol) | kind |
|---|---|---|
| CNC=[N+]=N.COC(Cl)C[O-] | 295 ± 9 | hydrogen transfer between molecules |


**CC1=C(C(C=O)(CO)N=O)N1**

| product | barrier (kJ/mol) | kind |
|---|---|---|
| CC1=N[C@]12N(O)[C@@]2(C=O)CO | 60 ± 3 |  |
| CC1=C([C@]2(N=O)CO[C@@H]2O)N1 | 219 ± 3 |  |


**CC(C)NC(=O)C=N**

| product | barrier (kJ/mol) | kind |
|---|---|---|
| CC(C)/N=C(/O)C=N | 208 ± 2 | [1,3] hydrogen shift |
| C=CC.N=CC(=N)O | 269 ± 2 | loss of propene |
| CC(C)NC(O)=C=N | 306 ± 2 | [1,3] hydrogen shift |
| C=CC.N=CC(N)=O | 350 ± 2 | loss of propene |


**C=C(C)C1(C)CC=C1C**

| product | barrier (kJ/mol) | kind |
|---|---|---|
| C=C/C(C)=C(/C)C(=C)C | 153 ± 2 | ring opening |


**CSN1C(C#N)=CC=CC1F**

| product | barrier (kJ/mol) | kind |
|---|---|---|
| CS/N=C(C#N)/C=C\C=C\F | 169 ± 3 | ring opening |
| CS/N=C(C#N)/C=C\C=C/F | 180 ± 3 | ring opening |
| C=S.N#CC1=NC(F)C=CC1 | 222 ± 3 |  |
| CSN1[C@@]2(C#N)C=CC[C@@]12F | 314 ± 3 |  |
| CS.N#Cc1cccc(F)n1 | 325 ± 3 | loss of methanethiol |


**FCC1=NNC1.O=C1C2=C1C2**

| product | barrier (kJ/mol) | kind |
|---|---|---|
| [O-]C1=C2C[C@]12[C@]1(CF)C[NH+]=N1 | 4 ± 3 | addition |
| OC1(N2NC/C2=C\F)C2=C1C2 | 192 ± 3 | addition |
| OC1(C2(CF)CN=N2)C2=C1C2 | 193 ± 3 | addition |